Easiest reactions found, calculated (gas phase, electronic energies; products apart; closed-shell steps only)

FC1=C(F)ON=CC1
- C#N.C=C(F)C(=O)F: reaction energy -35.6 ± 0.6 kcal/mol   activation energy 11.0 ± 0.6 kcal/mol
- FC1=CCN2OC12F: reaction energy 6.7 ± 0.6 kcal/mol   activation energy 70.7 ± 0.6 kcal/mol

C[C@@H](F)C#C[C@H](C)NN
- C=CC#CC(C)NN.F: reaction energy 12.2 ± 0.6 kcal/mol   activation energy 63.8 ± 0.6 kcal/mol
- C[C@@H](F)/C=C1\[C@H](C)N1N: reaction energy 4.9 ± 0.6 kcal/mol   activation energy 69.1 ± 2.1 kcal/mol
- C[C@@H]1NN/C1=C/[C@@H](C)F: reaction energy -9.9 ± 0.6 kcal/mol   activation energy 73.5 ± 0.7 kcal/mol